Lowest calculated barriers found (gas phase, electronic energies; reactants and products apart; closed-shell steps only)

**C=C1NCOC1(O)S**
* C[C@@]12NCO[C@]1(O)S2, barrier 126 ± 2 kJ/mol; energy change -14 ± 2 kJ/mol
* C=C1NCOC1=O.S, barrier 135 ± 2 kJ/mol; energy change -20 ± 2 kJ/mol  (loss of hydrogen sulfide)
* C=C(NCO)C(O)=S, barrier 148 ± 2 kJ/mol; energy change -18 ± 2 kJ/mol
* C=C1NCOC1=S.O, barrier 161 ± 2 kJ/mol; energy change 10 ± 2 kJ/mol  (loss of water)
* C=C(NCO)C(=O)S, barrier 183 ± 2 kJ/mol; energy change -43 ± 2 kJ/mol

**CN/C(C=O)=C\S**
* C/[NH+]=C(\C=O)C[S-], barrier 159 ± 2 kJ/mol; energy change 91 ± 2 kJ/mol  ([1,2] hydrogen shift)
* C/N=C1/[C@@H](O)[C@H]1S, barrier 195 ± 2 kJ/mol; energy change 149 ± 2 kJ/mol
* C.N=C(C=O)C=S, barrier 296 ± 2 kJ/mol; energy change 73 ± 2 kJ/mol  (loss of methane)
* CN=C=CS.[C-]#[O+].[H][H], barrier 361 ± 2 kJ/mol; energy change 197 ± 2 kJ/mol

**C#N.NCC1CN1**
* N=CNCC1CN1, barrier 208 ± 2 kJ/mol; energy change -71 ± 2 kJ/mol  (addition)
* N=CN1CC1CN, barrier 214 ± 2 kJ/mol; energy change -36 ± 2 kJ/mol  (addition)
* NCC1CN=CN1, barrier 246 ± 9 kJ/mol; energy change -161 ± 2 kJ/mol
* N.N#CCC1CN1, barrier 311 ± 2 kJ/mol; energy change -63 ± 2 kJ/mol
* N=C[C@@H]1N[C@H]1CN, barrier 397 ± 9 kJ/mol; energy change -51 ± 2 kJ/mol  (addition)

**C#CPNOC**
* C#CP=N.CO, barrier 188 ± 2 kJ/mol; energy change -79 ± 2 kJ/mol  (loss of methanol)
* C#C[PH](=N)OC, barrier 189 ± 9 kJ/mol; energy change -200 ± 2 kJ/mol  ([1,2] shift of a group)
* CONP1C=C1, barrier 219 ± 2 kJ/mol; energy change -8 ± 2 kJ/mol

**C/C=C(\C)OC(C)(O)CCC**
* CCC(C)=O.CCCC(C)=O, barrier 116 ± 2 kJ/mol; energy change -27 ± 2 kJ/mol
* C/C=C(\C)O.CCCC(C)=O, barrier 167 ± 2 kJ/mol; energy change 22 ± 2 kJ/mol
* C/C=C(\C)O.CC/C=C(/C)O, barrier 240 ± 2 kJ/mol; energy change 66 ± 2 kJ/mol
* C/C=C(\C)O.CC/C=C(\C)O, barrier 253 ± 2 kJ/mol; energy change 70 ± 2 kJ/mol
* C=C(CCC)O/C(C)=C/C.O, barrier 271 ± 2 kJ/mol; energy change 70 ± 2 kJ/mol  (loss of water)
* CC#CC.CCCC(C)(O)O, barrier 334 ± 2 kJ/mol; energy change 96 ± 2 kJ/mol
* C/C=C(\C)OC(C)=O.CCC, barrier 345 ± 2 kJ/mol; energy change -8 ± 2 kJ/mol

**CC(C=O)C1=NC1**
* CC(C=O)CC#N, barrier 222 ± 9 kJ/mol; energy change -176 ± 2 kJ/mol
* C/C(=C/O)C1=NC1, barrier 265 ± 2 kJ/mol; energy change -12 ± 2 kJ/mol  ([1,3] hydrogen shift)
* [CH2-][N+]#CC(C)C=O, barrier 284 ± 2 kJ/mol; energy change 46 ± 2 kJ/mol  (ring opening)
* CC1(C=O)CC1=N, barrier 292 ± 9 kJ/mol; energy change -26 ± 2 kJ/mol
* CN=C=C(C)C=O, barrier 297 ± 2 kJ/mol; energy change -73 ± 2 kJ/mol
* [C-]#[N+]CC(C)C=O, barrier 297 ± 2 kJ/mol; energy change -80 ± 2 kJ/mol
* C[C@@H]1[C@@H](O)[C@@]12C=N2, barrier 328 ± 2 kJ/mol; energy change 127 ± 2 kJ/mol
* C/C=C1C=N/1.C=O, barrier 340 ± 2 kJ/mol; energy change 173 ± 2 kJ/mol  (loss of formaldehyde)

**C/C=C/CF.C=C(F)C12[CH-][S+]1O2**
* CC1C(CF)C[C-](F)C23O[S+]2C13, barrier 109 ± 4 kJ/mol; energy change -148 ± 4 kJ/mol  ([4+2] cycloaddition)
* CC1C[C-](F)C23O[S+]2C3C1CF, barrier 112 ± 4 kJ/mol; energy change -150 ± 4 kJ/mol  ([4+2] cycloaddition)
* C[C@@H](/C=C\F)[C@@](C)(F)C12[CH-][S+]1O2, barrier 162 ± 4 kJ/mol; energy change -109 ± 4 kJ/mol  (addition)
* C=C(F)[C@@]1([C@H](C)/C=C\F)CSO1, barrier 163 ± 4 kJ/mol; energy change -86 ± 4 kJ/mol

**C=CC(=C)OC.NCC1CN1**
* C=C[C@@H](CNC[C@@H]1CN1)OC, barrier 373 ± 3 kJ/mol; energy change -38 ± 3 kJ/mol  (addition)

**C#CC1CN1.C1=CCC=C1**
* C1=C[C@@H]2C[C@H]1C=C2[C@@H]1CN1, barrier 86 ± 3 kJ/mol; energy change -138 ± 3 kJ/mol  ([4+2] cycloaddition)
* C1=C[C@@H]2C[C@H]1C=C2[C@H]1CN1, barrier 93 ± 3 kJ/mol; energy change -139 ± 3 kJ/mol  ([4+2] cycloaddition)
* C1=CC(/C=C/C2CN2)C=C1, barrier 146 ± 3 kJ/mol; energy change -155 ± 3 kJ/mol  (addition)
* C#C[C@@H]1CN1[C@H]1C=CCC1, barrier 231 ± 3 kJ/mol; energy change -66 ± 3 kJ/mol  (addition)
* C#C[C@@H]1N[C@H]1[C@@H]1C=CCC1, barrier 235 ± 3 kJ/mol; energy change -94 ± 3 kJ/mol  (addition)
* C#C[C@@]1([C@@H]2C=CCC2)CN1, barrier 240 ± 3 kJ/mol; energy change -94 ± 3 kJ/mol  (addition)
* C#C[C@@H]1C[C@@H]2C=C[C@@H](C2)N1, barrier 261 ± 9 kJ/mol; energy change -158 ± 3 kJ/mol

**C/C=C1\OC1(O)N[SiH3]**
* C/C=C(\O)C(=O)N[SiH3], barrier 5 ± 2 kJ/mol; energy change -194 ± 2 kJ/mol

**C=[N+](C)[O-].CC(=O)NC1CN1**
* CC(=O)NC1CON(C)CN1, barrier 221 ± 3 kJ/mol; energy change -175 ± 3 kJ/mol

**CCC1CN1.Cl**
* CCC(N)CCl, barrier 126 ± 2 kJ/mol; energy change -128 ± 2 kJ/mol
* CCC(Cl)NC, barrier 176 ± 2 kJ/mol; energy change -120 ± 2 kJ/mol
* CCCNCCl, barrier 201 ± 2 kJ/mol; energy change -111 ± 2 kJ/mol